Calculated reactions and barriers (gas phase, no zero-point energy; relative to separate molecules; closed-shell steps only; machine-learned potential)

C[SH:3].N#CCC1CC[CH:1]=[CH:2]1 → C[S:3][C@H:1]1CC[C@H](CC#N)[CH2:2]1 (addition): broken S3-H4; formed C1-S3, C2-H4; Ea = 58.5 ± 0.7 kcal/mol   reaction energy -22.1 ± 0.7 kcal/mol


C[SH:3].FC(F)(F)OC1CC[CH:1]=[CH:2]1 → C[S:3][C@H:1]1CC[C@@H](OC(F)(F)F)[CH2:2]1 (addition): broken S3-H4; formed C1-S3, C2-H4; Ea = 44.6 ± 0.8 kcal/mol   reaction energy -21.5 ± 0.9 kcal/mol

C[SH:3].FC(F)(F)OC1CC[CH:1]=[CH:2]1 → C[S:3][C@H:2]1[C@H](OC(F)(F)F)CC[CH2:1]1 (addition): broken S3-H4; formed C1-H4, C2-S3; Ea = 45.7 ± 0.8 kcal/mol   reaction energy -21.9 ± 0.9 kcal/mol

C[SH:3].FC(F)(F)OC1CC[CH:1]=[CH:2]1 → C[S:3][C@H:2]1[C@@H](OC(F)(F)F)CC[CH2:1]1 (addition): broken S3-H4; formed C1-H4, C2-S3; Ea = 51.9 ± 2.2 kcal/mol   reaction energy -21.0 ± 0.8 kcal/mol

C[SH:3].FC(F)(F)OC1C=[CH:1][CH2:2]C1 → C[S:3]/[CH:1]=C\C(C[CH3:2])OC(F)(F)F (two become one): broken C1-C2, S3-H4; formed C1-S3, C2-H4; Ea = 91.8 ± 0.8 kcal/mol   reaction energy -7.8 ± 0.8 kcal/mol


C1=CC([N+](=[O:1])[O-:2])CC1.C[SH:3] → C[S:3][O:1]N(C1C=CCC1)[OH:2] (addition): broken S3-H4; formed O1-S3, O2-H4; Ea = 33.4 ± 0.7 kcal/mol   reaction energy +11.4 ± 0.7 kcal/mol


CC1CC[CH:1]=[CH:2]1.C[SH:3] → C[C@H]1CC[C@H:1]([S:3]C)[CH2:2]1 (addition): broken S3-H4; formed C1-S3, C2-H4; Ea = 43.0 ± 0.6 kcal/mol   reaction energy -21.9 ± 0.6 kcal/mol


C[SH:3].ClCC1CC[CH:1]=[CH:2]1 → C[S:3][C@@H:2]1[C@H](CCl)CC[CH2:1]1 (addition): broken S3-H4; formed C1-H4, C2-S3; Ea = 42.3 ± 0.7 kcal/mol   reaction energy -21.4 ± 0.6 kcal/mol

C[SH:3].ClCC1CC[CH:1]=[CH:2]1 → C[S:3][C@@H:1]1CC[C@@H](CCl)[CH2:2]1 (addition): broken S3-H4; formed C1-S3, C2-H4; Ea = 46.4 ± 0.6 kcal/mol   reaction energy -22.1 ± 0.6 kcal/mol

ClCC1CC[CH:1]=[CH:2]1.S[CH3:3] → S[CH2:3][C@@H:2]1[C@H](CCl)CC[CH2:1]1 (addition): broken C3-H4; formed C1-H4, C2-C3; Ea = 88.2 ± 0.6 kcal/mol   reaction energy -21.0 ± 0.6 kcal/mol


C[SH:3].FC(F)C1CC[CH:1]=[CH:2]1 → C[S:3][C@@H:1]1CC[C@@H](C(F)F)[CH2:2]1 (addition): broken S3-H4; formed C1-S3, C2-H4; Ea = 44.1 ± 0.7 kcal/mol   reaction energy -21.9 ± 0.7 kcal/mol

C[SH:3].FC(F)C1CC[CH:1]=[CH:2]1 → C[S:3][C@H:1]1CC[C@@H](C(F)F)[CH2:2]1 (addition): broken S3-H4; formed C1-S3, C2-H4; Ea = 45.6 ± 0.7 kcal/mol   reaction energy -21.3 ± 0.7 kcal/mol